[R]C1C=CC2=CC=CC21 ([1,5] hydrogen shift): calculated barriers against R (gas phase, electronic energies; lowest routes found; machine-learned potential)

R = silyl: [SiH3][C@H]1C=CC2=CC=C[C@@H]21 → [SiH3][C@H]1C=C[C@@H]2C=CC=C21

barrier, kJ/mol
C[Si](C)(C)[C@H]1C=CC2=CC=C[C@@H]21 → C[Si](C)(C)[C@H]1C=C[C@@H]2C=CC=C21: 110 ± 4
[SiH3][C@H]1C=CC2=CC=C[C@@H]21 → [SiH3][C@H]1C=C[C@@H]2C=CC=C21: 113 ± 3
CC(C)(C)[C@H]1C=CC2=CC=C[C@@H]21 → CC(C)(C)[C@H]1C=C[C@@H]2C=CC=C21: 119 ± 2
C1=C[C@H]2C(=C1)C=C[C@@H]2[C@H]1CO1 → C1=C[C@H]2C=C[C@H]([C@H]3CO3)C2=C1: 120 ± 2
CC(C)[C@H]1C=CC2=CC=C[C@@H]21 → CC(C)[C@H]1C=C[C@@H]2C=CC=C21: 121 ± 2
ClC[C@H]1C=CC2=CC=C[C@@H]21 → ClC[C@H]1C=C[C@@H]2C=CC=C21: 123 ± 3
CC[C@H]1C=CC2=CC=C[C@@H]21 → CC[C@H]1C=C[C@@H]2C=CC=C21: 124 ± 2
S[C@H]1C=CC2=CC=C[C@@H]21 → S[C@H]1C=C[C@@H]2C=CC=C21: 125 ± 3
Fc1ccc([C@H]2C=CC3=CC=C[C@@H]32)cc1 → Fc1ccc([C@H]2C=C[C@@H]3C=CC=C32)cc1: 126 ± 4
N#Cc1ccc([C@H]2C=CC3=CC=C[C@@H]32)cc1 → N#Cc1ccc([C@H]2C=C[C@@H]3C=CC=C32)cc1: 126 ± 5
C1=C[C@H]2C(=C1)C=C[C@@H]2c1cccs1 → C1=C[C@H]2C=C[C@H](c3cccs3)C2=C1: 127 ± 4
OB(O)[C@H]1C=CC2=CC=C[C@@H]21 → OB(O)[C@H]1C=C[C@@H]2C=CC=C21: 127 ± 3
Cl[C@H]1C=CC2=CC=C[C@@H]21 → Cl[C@H]1C=C[C@@H]2C=CC=C21: 127 ± 3
O=C(O)[C@H]1C=CC2=CC=C[C@@H]21 → O=C(O)[C@H]1C=C[C@@H]2C=CC=C21: 128 ± 2
O=C[C@H]1C=CC2=CC=C[C@@H]21 → O=C[C@H]1C=C[C@@H]2C=CC=C21: 128 ± 2